Computed reactant, transition state and product (gas phase, no zero-point energy; machine-learned potential, ±2 kJ/mol)

C/C(=N/O)C1CO1 → C/C(=C/CO)N=O

Start (Å)
C -0.46 0.47 0.34
C -1.00 -0.01 1.66
N -1.15 1.35 -0.28
O -0.69 1.82 -1.49
C 0.81 -0.18 -0.08
C 0.88 -1.02 -1.28
O 1.49 0.27 -1.26
H -0.29 0.18 2.46
H -1.93 0.51 1.87
H -1.19 -1.08 1.63
H 0.20 1.44 -1.65
H 1.48 -0.43 0.73
H 1.58 -1.84 -1.32
H 0.01 -1.09 -1.91

Saddle point (Å), 133 kJ/mol above the start
C -0.46 0.29 0.44
C -0.84 0.14 1.89
N -1.05 1.31 -0.19
O -0.52 1.67 -1.33
C 0.48 -0.58 -0.13
C 0.69 -0.79 -1.57
O 1.49 0.38 -1.52
H -0.66 1.06 2.44
H -1.90 -0.10 1.98
H -0.28 -0.67 2.36
H 0.56 1.16 -1.49
H 1.13 -1.13 0.54
H 1.28 -1.67 -1.81
H -0.19 -0.70 -2.21

Product (Å), 9 kJ/mol from the start
C -0.51 0.17 0.51
C -0.89 0.11 1.95
N -1.35 1.06 -0.24
O -0.82 1.60 -1.20
C 0.42 -0.60 -0.08
C 0.79 -0.60 -1.54
O 1.73 0.42 -1.85
H -0.70 1.07 2.44
H -1.96 -0.09 2.05
H -0.33 -0.66 2.47
H 1.26 1.25 -1.72
H 0.93 -1.31 0.56
H 1.28 -1.54 -1.78
H -0.11 -0.51 -2.16

Changing bonds at start, saddle and product (Å; atoms numbered as listed): O4–H11 0.97, 1.21, 2.17; C5–O7 1.44, 1.97, 2.42; O7–H11 1.78, 1.21, 0.96